Calculated reactions, lowest barriers found (gas phase, no zero-point energy; reactants and products apart; from a machine-learned potential)

**C/N=C/NCN.S=C1ON2CN12**

| product | reaction energy (kcal/mol) | barrier (kcal/mol) |
|---|---|---|
| C/N=C/[NH+](CN)C1([S-])ON2CN21 | 7.7 ± 0.9 | 14.9 ± 0.9 |

**Cl[SiH2]c1ccco1.F**

| product | reaction energy (kcal/mol) | barrier (kcal/mol) |
|---|---|---|
| F[SiH](Cl)c1ccco1.[H][H] | -30.3 ± 0.6 | 28.7 ± 0.6 |
| F[SiH2]C1(Cl)CC=CO1 | -6.4 ± 0.6 | 31.9 ± 0.6 |
| FC1CC=C([SiH2]Cl)O1 | -1.5 ± 0.6 | 49.5 ± 0.6 |
| F[C@H]1C=CO[C@@H]1[SiH2]Cl | 8.8 ± 0.6 | 49.9 ± 0.6 |
| FC1C=C([SiH2]Cl)OC1 | 5.5 ± 0.6 | 54.1 ± 0.6 |
| F[C@H]1C=C[C@H]([SiH2]Cl)O1 | 4.4 ± 0.6 | 54.7 ± 0.6 |

**O=C(O)[SiH2]Cl.c1ccoc1**

| product | reaction energy (kcal/mol) | barrier (kcal/mol) |
|---|---|---|
| O=C(O)[Si@H](Cl)[C@H]1C=CCO1 | -8.7 ± 0.7 | 31.8 ± 0.7 |
| O[C@]1([SiH2]Cl)O[C@@H]2C=C[C@H]1O2 | 18.4 ± 0.7 | 34.3 ± 0.7 |
| O=C(OC1CC=CO1)[SiH2]Cl | -1.2 ± 0.7 | 36.8 ± 0.7 |

**ClC[SiH2]Cl.S**

| product | reaction energy (kcal/mol) | barrier (kcal/mol) |
|---|---|---|
| S[SiH](Cl)CCl.[H][H] | -10.9 ± 0.3 | 44.5 ± 0.4 |
| CCl.S[SiH2]Cl | -15.1 ± 0.3 | 58.9 ± 0.3 |

**C=C/C(CC)=C(\[SiH3])OCN**

| product | reaction energy (kcal/mol) | barrier (kcal/mol) |
|---|---|---|
| C=CC(CC)C(=O)[SiH3].C=N | 16.0 ± 0.7 | 40.8 ± 0.7 |

**O=NCC1CS1**

| product | reaction energy (kcal/mol) | barrier (kcal/mol) |
|---|---|---|
| C=CCSN=O | -3.3 ± 0.4 | 28.4 ± 0.4 |
| O=N/C=C\CS | 0.0 ± 0.4 | 54.5 ± 0.4 |
| [O-]NCC1=[S+]C1 | 35.0 ± 2.0 | 54.6 ± 0.5 |
| O=N/C=C/CS | -0.6 ± 0.4 | 54.9 ± 0.4 |
| C=CSON=C | 7.5 ± 0.4 | 57.4 ± 0.5 |
| C=C(S)CN=O | 2.2 ± 0.4 | 60.9 ± 2.1 |
| O/N=C/C1CS1 | -15.3 ± 0.4 | 61.5 ± 0.4 |

**Cc1ccc([SiH2]Cl)cc1.Cl**

| product | reaction energy (kcal/mol) | barrier (kcal/mol) |
|---|---|---|
| Cc1ccc([SiH](Cl)Cl)cc1.[H][H] | -20.6 ± 0.7 | 31.3 ± 0.7 |
| CC1=C[C@H](Cl)[C@@H]([SiH2]Cl)C=C1 | 14.9 ± 0.7 | 42.0 ± 0.8 |
| CC1=CC=C([SiH2]Cl)C(Cl)C1 | 11.7 ± 0.7 | 45.8 ± 0.7 |
| CC1=CC=C([SiH2]Cl)CC1Cl | 11.9 ± 0.7 | 48.3 ± 0.8 |

**CBC.FC(F)(F)c1ccc([SiH2]Cl)cc1**

| product | reaction energy (kcal/mol) | barrier (kcal/mol) |
|---|---|---|
| CB(C)[C@@]1([SiH2]Cl)C=C[C@H](C(F)(F)F)C=C1 | -6.0 ± 1.1 | 44.3 ± 1.1 |